Partners for C#CCC#N: lowest computed barriers found (electronic energies, gas phase; relative to separate molecules; closed-shell steps only; ±0.7 kcal/mol)

| partner | products | barrier (kcal/mol) | reaction energy (kcal/mol) |
|---|---|---|---|
| phosphaethene | CPC=C=CC#N | 14 | -36 |
| cyclopentadiene | N#CCC1=C[C@@H]2C=C[C@H]1C2 | 20 | -37 |
| methylamine | [CH-]=C(CC#N)[NH2+]C | 31 | 25 |
| phenol | C=C(CC#N)C1C=CC=CC1=O | 32 | -22 |
| 1-methoxybutadiene | C#CC=C=NC(C)/C=C\OC | 35 | 3 |
| aniline | N#CCC1=C[C@@H]2C=C[C@H]1C(N)=C2 | 36 | -10 |
| trimethylamine | C=C(CC#N)CN(C)C | 55 | -43 |